Isomers by computed energy, kcal/mol (gas phase, no zero-point energy; best shapes found)

CCC1=NCNOC1 < CCC1=CONCN1 < C=N/C(=C\ON)CC
0.0, 3.7 ± 0.6, 19.2 ± 0.6

CC(=O)O[BH-]1CCC=[N+]1C < C=[N+]1[BH-](O)CCC1C(C)=O < C=N[C@H]1CCBO[C@@]1(C)O < C/N=C/CCBOC(C)=O < C=NC(CCBO)C(C)=O < C=NC(CCBO)C(=C)O < C=C(O)OBCC/C=N/C
0.0, 23.5 ± 0.7, 24.1 ± 0.7, 24.8 ± 0.7, 28.1 ± 0.7, 43.4 ± 0.7, 46.7 ± 0.7

CNc1n[nH]c(CO)cc1=O < CNc1[nH+]nc(CO)cc1[O-] < CNc1nnc(CO)cc1O < C/N=c1/[nH][nH]c(CO)cc1=O
0.0, 7.0 ± 0.8, 8.9 ± 0.8, 28.0 ± 0.8

C=C1CC(=O)C(C)(C)C1 < CC(C)(C)c1ccco1 < C#CCC(=O)C(C)(C)C < C#C/C=C(\O)C(C)(C)C < CC(C)(C)C1C=C=CO1
0.0, 0.9 ± 0.4, 33.0 ± 0.4, 33.9 ± 0.4, 72.1 ± 0.4

CN1CO[SiH](C)S1 < CN1CO[SiH2]CS1 < CNCO[SiH2]C=S < CN(C=O)SC[SiH3]
0.0, 21.2 ± 0.5, 36.3 ± 0.5, 46.4 ± 0.5

CCCC(=O)c1ccccc1 < O=CCCCc1ccccc1 < c1ccc(C2CCCO2)cc1 < C1=CC(=C2CCCO2)C=CC1
0.0, 7.4 ± 0.4, 9.2 ± 0.4, 30.2 ± 0.4

C=C1C=C1C < C=C1[C@@H]2C[C@H]12 < CC1=CC=C1 < CC1=C2CC12
0.0, 0.8 ± 0.2, 10.6 ± 0.2, 20.4 ± 0.2

CC1=N[C@H](C)C[C@@H]1O < CC(C)=NC(C)C=O < CC(C)=N/C(C)=C/O < CC1=NC(C)(C)C1O < C=C(C)/N=C(/C)CO < C=C(C)N/C(C)=C/O
0.0, 10.9 ± 0.6, 17.5 ± 0.6, 19.3 ± 0.6, 20.6 ± 0.6, 22.1 ± 0.6

C=C=CCCC=O < C#CC1CCCO1 < C#CC(O)CC=C
0.0, 4.9 ± 0.3, 14.3 ± 0.3

C=NCC(NC=N)C(=N)F < CN1CC(C(=N)F)N=CN1 < C[NH+]1CC(C(=N)F)N=C[N-]1 < C[NH+]1C/C(=C(\[NH-])F)N=CN1
0.0, 11.2 ± 0.7, 27.3 ± 0.7, 56.8 ± 0.7